Loss of acetone, calculated barrier and reaction energy (gas phase, no zero-point energy; products apart; closed-shell steps only; from a machine-learned potential)

(barrier, reaction energy; kcal/mol)
C=C(C)OC(=N)CP | CC(C)=O.N#CCP | 32.6 ± 0.6 | -5.3 ± 0.6
C=C(C)O[C@]1(C)CC2=N[C@H]2C1 | CC(C)=O.CC1=CC2=NC2C1 | 43.4 ± 0.8 | 7.4 ± 0.8
C=C(C)O[C@]1(C)CC2=N[C@H]2C1 | C=C1CC2=NC2C1.CC(C)=O | 45.2 ± 0.8 | 5.6 ± 0.8
C=C(C)O[C@]1(C)CC2=N[C@H]2C1 | CC(C)=O.CC1=CC2N=C2C1 | 45.3 ± 0.8 | 3.8 ± 0.8
C#CC(O)(CBr)C(C)(C)O | C=C=C(O)CBr.CC(C)=O | 48.5 ± 0.7 | 12.0 ± 0.7
CON(C)C(C)(C)OC | CC(C)=O.CON(C)C | 71.6 ± 0.6 | 2.1 ± 0.6
C/C=C(\CC)C(C)(C)O | C/C=C\CC.CC(C)=O | 84.6 ± 0.4 | 10.5 ± 0.4
C#CC(O)(CBr)C(C)(C)O | C#CC(O)CBr.CC(C)=O | 91.3 ± 0.7 | 15.0 ± 0.7